Calculated start, saddle point and product (gas phase, electronic energies; machine-learned potential, ±0.5 kcal/mol)

C=CC(=O)C(=N)Br → Br.C=CC(=O)C#N (loss of hydrogen bromide)

Start (Å)
C 0.358 -1.620 0.613
C 1.062 -0.735 -0.096
C 0.631 0.626 -0.461
O 1.386 1.398 -1.010
C -0.786 1.086 -0.154
N -1.780 0.327 -0.267
Br -0.890 2.940 0.315
H 0.789 -2.581 0.859
H -0.646 -1.416 0.948
H 2.068 -0.955 -0.430
H -2.661 0.804 -0.092

Saddle point (Å), 41.9 kcal/mol above the start
C 0.475 -1.223 0.987
C 1.095 -0.878 -0.146
C 0.581 0.155 -1.035
O 1.107 0.584 -2.031
C -0.784 0.712 -0.730
N -1.904 1.047 -0.828
Br -1.005 2.118 1.652
H 0.882 -1.998 1.620
H -0.421 -0.716 1.325
H 2.020 -1.329 -0.475
H -2.256 1.642 0.015

Product (Å), 1.9 kcal/mol from the start
C 0.819 -0.726 0.903
C 1.158 -0.925 -0.373
C 0.453 -0.288 -1.488
O 0.740 -0.426 -2.654
C -0.690 0.587 -1.123
N -1.583 1.263 -0.835
Br -2.198 1.715 2.561
H 1.361 -1.209 1.702
H -0.004 -0.080 1.185
H 1.980 -1.565 -0.666
H -2.242 1.766 1.140

Changing bonds at start, saddle and product (Å; atoms numbered as listed): C5-Br7 1.92, 2.77, 4.14; N6-H11 1.02, 1.09, 2.14; Br7-H11 2.80, 2.11, 1.42


CN[C@H]1S[C@@]1(C)F → C/N=C/C(C)(F)S

Start (Å)
C 0.346 -1.899 -1.617
N 0.801 -0.795 -0.788
C -0.221 -0.035 -0.228
S -1.250 -0.715 1.234
C -0.032 0.603 1.080
C -0.431 2.020 1.348
F 1.191 0.333 1.648
H -0.288 -2.594 -1.058
H 1.206 -2.431 -2.011
H -0.227 -1.506 -2.456
H 1.449 -1.098 -0.074
H -0.867 0.461 -0.941
H -0.546 2.173 2.418
H 0.340 2.693 0.973
H -1.374 2.236 0.857

Saddle point (Å), 21.3 kcal/mol above the start
C 0.468 -1.732 -1.845
N 0.385 -1.125 -0.534
C -0.004 0.062 -0.257
S -0.800 -0.793 2.095
C -0.032 0.499 1.183
C -0.626 1.880 1.341
F 1.368 0.648 1.478
H -0.235 -2.560 -1.899
H 1.475 -2.105 -2.008
H 0.225 -0.992 -2.603
H 0.462 -1.697 0.328
H -0.271 0.726 -1.073
H -0.586 2.149 2.392
H -0.064 2.615 0.761
H -1.669 1.877 1.026

Product (Å), 1.2 kcal/mol from the start
C 0.344 -1.477 -2.071
N 0.176 -1.193 -0.659
C 0.291 0.007 -0.286
S -0.264 -0.857 2.296
C 0.173 0.455 1.152
C -0.793 1.613 1.293
F 1.448 0.960 1.459
H -0.556 -1.968 -2.435
H 1.169 -2.177 -2.187
H 0.539 -0.584 -2.669
H 0.117 -1.848 1.479
H 0.521 0.823 -0.979
H -0.812 1.949 2.328
H -0.461 2.439 0.665
H -1.793 1.307 0.998

Bond lengths, start to saddle to product (Å; atoms in order): N2-H11 1.01, 1.04, 2.24; C3-S4 1.91, 2.63, 2.78; S4-H11 3.02, 2.35, 1.34


FCC1CS1.[CH2-]C#N → N#CCCC([S-])CF

Start (Å)
C -0.126 -1.813 -1.043
S 0.438 -2.821 0.376
C 0.076 -1.039 0.185
C -1.097 -0.439 0.897
F -2.236 -1.233 0.759
H 0.590 -1.683 -1.839
H -1.146 -2.006 -1.340
H 0.942 -0.393 0.234
H -1.299 0.534 0.453
H -0.897 -0.326 1.959
C 0.963 2.355 0.508
C 0.568 1.956 -0.765
N 0.207 1.512 -1.798
H 2.030 2.470 0.660
H 0.345 3.110 0.981

Saddle point (Å), 8.7 kcal/mol above the start
C 0.364 -0.969 -0.249
S 0.785 -2.401 1.196
C 0.586 -0.598 1.135
C -0.546 0.029 1.895
F -1.756 -0.592 1.637
H 1.178 -0.998 -0.947
H -0.630 -1.179 -0.598
H 1.509 -0.055 1.324
H -0.646 1.071 1.583
H -0.368 -0.032 2.969
C -0.016 1.279 -1.358
C -0.467 0.774 -2.588
N -0.834 0.254 -3.575
H 0.957 1.758 -1.396
H -0.762 1.840 -0.802

Product (Å), -39.6 kcal/mol from the start
C 0.167 -0.634 -0.518
S 0.988 -2.235 1.579
C 0.618 -0.578 0.943
C -0.386 0.178 1.797
F -1.703 -0.215 1.535
H 0.963 -1.099 -1.097
H -0.706 -1.281 -0.589
H 1.528 0.039 0.982
H -0.358 1.259 1.602
H -0.189 -0.014 2.848
C -0.164 0.750 -1.099
C -0.416 0.718 -2.539
N -0.605 0.688 -3.681
H 0.663 1.442 -0.924
H -1.048 1.163 -0.615

Changing bonds at start, saddle and product (Å; atoms numbered as listed): C1-S2 1.83, 2.08, 2.76; C1-C11 4.58, 2.54, 1.54